Calculated barriers (electronic energies, gas phase; closed-shell steps only; ±1.2 kcal/mol)

FC(F)(F)c1ccc(C[CH:1](C2CC2)[CH2:2][OH:3])cc1 → FC(F)(F)c1ccc(C[CH2:1]C2CC2)cc1.[CH2:2]=[O:3] (loss of formaldehyde): broken C1–C2, O3–H4; formed C1–H4; activation energy 96.3 kcal/mol